Computed reactions and their energies (electronic energies, gas phase; reactants and products apart; closed-shell steps only)

**NO[C@@H]1OCC[C@H]1[SiH3]**

| product | reaction energy (kcal/mol) | kind |
|---|---|---|
| C1=COCC1.NO[SiH3] | 1.9 ± 0.6 |  |
| NO.[SiH3]C1=COCC1 | 17.7 ± 0.6 |  |
| N.O=C1OCCC1[SiH3] | -48.0 ± 0.6 | loss of ammonia |
| CCC([SiH3])C(=O)ON | -18.9 ± 0.6 |  |

**CC/N=C(\CO)C(N)O**

| product | reaction energy (kcal/mol) | kind |
|---|---|---|
| CC/N=C(/C=O)CO.N | 15.9 ± 0.6 | loss of ammonia |
| CC/N=C(/C=N)CO.O | 14.5 ± 0.6 | loss of water |
| C=C(/N=C/C)C(N)O.O | 10.6 ± 0.6 | loss of water |
| C.C=N/C(=C\O)C(N)O | 18.1 ± 0.6 | loss of methane |

**CC1=CC=CCC1(C)C**

| product | reaction energy (kcal/mol) | kind |
|---|---|---|
| CC1C=CC=CC1(C)C | 2.8 ± 0.4 | [1,5] hydrogen shift |
| CC1=C(C)CC(C)C=C1 | 0.3 ± 0.4 | [1,5] shift of a group |
| CC1(C)[C@@H]2CC=C[C@@]21C | 13.9 ± 0.4 |  |
| C=C1C=CCCC1(C)C | 0.2 ± 0.4 | [1,5] hydrogen shift |
| CC1=CC[C@H]2C[C@]1(C)C2 | 10.2 ± 0.4 |  |

**N=C1CSCS1.O[C@@H]1[C@H](S)N1O**

| product | reaction energy (kcal/mol) | kind |
|---|---|---|
| N[C@@]1(ON2[C@H](O)[C@@H]2S)CSCS1 | -12.0 ± 0.8 | addition |

**N[C@@H]1[C@H](N)O[C@H]1F**

| product | reaction energy (kcal/mol) | kind |
|---|---|---|
| N/C=C\N.O=CF | 2.8 ± 0.5 | retro-[2+2] cycloaddition |
| N/C=C/F.NC=O | 4.6 ± 0.5 | retro-[2+2] cycloaddition |

**C=C=CCN(C)NC=C**

| product | reaction energy (kcal/mol) | kind |
|---|---|---|
| C=C=CCN=C.CC=N | -7.1 ± 0.6 |  |
| C=C=C/C=N/C.CC=N | -14.8 ± 0.6 |  |
| C=C=C/C=N\C.CC=N | -11.5 ± 0.6 |  |
| C=C=CCN(C)/N=C/C | -10.6 ± 0.6 | [1,3] hydrogen shift |

**CCCC(Br)PF**

| product | reaction energy (kcal/mol) | kind |
|---|---|---|
| CCCC(F)PBr | 8.3 ± 0.5 |  |
| Br.CCC/C=P\F | 15.0 ± 0.5 | loss of hydrogen bromide |
| Br.CCC/C=P/F | 16.1 ± 0.5 | loss of hydrogen bromide |
| Br.CC/C=C\PF | 21.3 ± 0.5 | loss of hydrogen bromide |
| CCCC(=P)Br.F | 35.1 ± 0.5 | loss of hydrogen fluoride |
| C=CPF.CCBr | 25.1 ± 0.5 |  |

**CN/N=C1/CCCO1**

| product | reaction energy (kcal/mol) | kind |
|---|---|---|
| CN/N=C/CCC=O | 8.7 ± 0.6 |  |